Computed reactions, easiest found (gas phase, electronic energies; relative to separate molecules; from a machine-learned potential, ±3 kJ/mol)

From CC(=O)O.Nc1ccccc1
  CC(O)(O)C1C=CC=CC1=N   Ea = 169 kJ/mol; ΔE = 105 kJ/mol  (addition)
  CC(=O)OC1C=C(N)C=CC1   Ea = 186 kJ/mol; ΔE = 73 kJ/mol  (addition)
  CC(=O)OC1CC=CC=C1N   Ea = 213 kJ/mol; ΔE = 65 kJ/mol  (addition)
  CC(=O)OC1C=CC(N)=CC1   Ea = 233 kJ/mol; ΔE = 80 kJ/mol  (addition)
  NC1(CC(=O)O)C=CCC=C1   Ea = 254 kJ/mol; ΔE = 72 kJ/mol  (addition)
  C=C(O)OC1C=CC(N)=CC1   Ea = 290 kJ/mol; ΔE = 202 kJ/mol  (addition)
  NC1=CC(CC(=O)O)C=CC1   Ea = 293 kJ/mol; ΔE = 47 kJ/mol  (addition)
  C=C(O)O[C@@H]1C=CC=C[C@H]1N   Ea = 318 kJ/mol; ΔE = 219 kJ/mol  (addition)